Computed reactions, easiest found (gas phase, no zero-point energy)

product, barrier, reaction energy (kcal/mol)

Start: CC1=C(N(N)P)C(NO)N1
CC(=N)/C(=C/NO)N(N)P	32.3 ± 0.7	-17.6 ± 0.7  (ring opening)
CC(=N)/C(=C\NO)N(N)P	38.2 ± 0.7	-15.6 ± 0.7  (ring opening)
C[C@]1(N)N[C@@H](NO)/C1=N/P	47.4 ± 2.1	-32.7 ± 0.7  ([1,3] shift of a group)
C[C@H]1N[C@H](N[O-])/C1=[N+](/N)P	50.0 ± 0.8	36.5 ± 2.1  ([1,5] hydrogen shift)
C/C(N)=C(/C=N\O)N(N)P	59.4 ± 0.7	-24.0 ± 0.7
CC(=N)C(/C=N/O)N(N)P	59.8 ± 0.7	-23.0 ± 0.7
C/C(=[C-]\N([NH3+])P)N/C=N\O	71.2 ± 0.7	49.4 ± 0.7